Loss of carbon dioxide, calculated (gas phase, no zero-point energy; products apart; closed-shell steps only)

barrier, reaction energy in kJ/mol
COC(CC(=O)O)OC>>COC(C)OC.O=C=O  315 ± 2  -26 ± 2
COC(CCC(=O)O)(OC)C1CC1>>CCC(OC)(OC)C1CC1.O=C=O  329 ± 2  -21 ± 2
COC(CCC(=O)O)OC>>CCC(OC)OC.O=C=O  330 ± 2  -13 ± 2
COC(CO)(CC(=O)O)OC>>COC(C)(CO)OC.O=C=O  336 ± 2  -32 ± 2
COC(C)(OC)C(=O)O>>COC(C)OC.O=C=O  345 ± 2  -38 ± 2
COC(CCC(=O)O)(OC)B(O)O>>CCC(OC)(OC)B(O)O.O=C=O  358 ± 4  -5 ± 4